Easiest reactions found, calculated (gas phase, no zero-point energy; products apart; closed-shell steps only; from a machine-learned potential, ±0.7 kcal/mol)

From O[C@@H]1CN=C[C@H](F)O1
* O=CC/N=C\C(O)F, reaction energy 9.3 kcal/mol   barrier 51.3 kcal/mol
* F.OC1C=NC=CO1, reaction energy 12.9 kcal/mol   barrier 63.0 kcal/mol
* C=NCC(F)OC=O, reaction energy 0.2 kcal/mol   barrier 64.2 kcal/mol
* F[C@@H]1O[C@H]2CN[C@@H]1O2, reaction energy -1.0 kcal/mol   barrier 64.6 kcal/mol
* O=C/C=N\CC(O)F, reaction energy 7.7 kcal/mol   barrier 66.4 kcal/mol
* O/C=C/N=C\C(O)F, reaction energy 14.5 kcal/mol   barrier 73.3 kcal/mol
* C/N=C\C(F)OC=O, reaction energy 4.7 kcal/mol   barrier 91.5 kcal/mol

From C[C@@H]1C(=O)C(=O)C[C@@H]1CN
* C[C@H]1[C@H]2CN[C@]1(O)C(=O)C2, reaction energy -4.3 kcal/mol   barrier 57.2 kcal/mol
* C[C@H](C=O)[C@H]1CNC(=O)C1, reaction energy -14.4 kcal/mol   barrier 65.0 kcal/mol
* C[C@@H]1C(=O)NC[C@H]1CC=O, reaction energy -15.4 kcal/mol   barrier 65.2 kcal/mol
* C[C@@H]1CNC(=O)C(=O)[C@H]1C, reaction energy -15.2 kcal/mol   barrier 72.0 kcal/mol
* C=C1CC(=O)C(=O)C1C.N, reaction energy 15.2 kcal/mol   barrier 73.2 kcal/mol
* C=CC(CN)CC(O)=C=O, reaction energy 39.0 kcal/mol   barrier 76.3 kcal/mol
* CC1=C(O)C(=O)CC1CN, reaction energy -6.2 kcal/mol   barrier 79.0 kcal/mol
* C[C@@H]1C(=O)C(O)=C[C@@H]1CN, reaction energy -1.6 kcal/mol   barrier 79.7 kcal/mol

From CCCN1[C@@H](F)CC[C@]1(N)S
* CCCNC(F)CCC(N)=S, reaction energy -3.2 kcal/mol   barrier 28.4 kcal/mol
* CCCN1C(=S)CCC1F.N, reaction energy -4.2 kcal/mol   barrier 30.5 kcal/mol
* CCCN1[C@@H](F)CC[C@]1([NH3+])[S-], reaction energy 16.2 kcal/mol   barrier 31.9 kcal/mol
* CCCN(C(=N)S)C(F)CC, reaction energy 8.9 kcal/mol   barrier 101.7 kcal/mol

From O[C@@]1(Cl)O[C@H]1CC#CF
* O=C(Cl)C(O)CC#CF, reaction energy -25.9 kcal/mol   barrier 34.7 kcal/mol